Easiest reactions found, calculated (gas phase, electronic energies; reactants and products apart; machine-learned potential)

Start: COC1OC=C(CCl)N1S

| product | reaction energy (eV) | barrier (eV) | kind |
|---|---|---|---|
| CO/C=[N+](S)\C(=C/[O-])CCl | 1.09 ± 0.03 | 1.12 ± 0.03 | ring opening |
| COC(S)/N=C(\C=O)CCl | 0.03 ± 0.03 | 2.03 ± 0.09 |  |
| COC1OCC(CCl)=[N+]1[S-] | -0.09 ± 0.03 | 2.31 ± 0.03 | [1,4] hydrogen shift |
| C=C1COC(OC)=[N+]1[S-].Cl | 0.56 ± 0.03 | 3.00 ± 0.03 | loss of hydrogen chloride |
| CC(OC=O)/C(CCl)=N/S | -1.00 ± 0.03 | 3.11 ± 0.03 |  |
| CO[C@@H]1O[C@H]1/C(CCl)=N/S | 0.72 ± 0.03 | 3.13 ± 0.03 | [1,3] shift of a group |

Start: C1CC1C1CN1.C=[N+](C)[O-]

| product | reaction energy (eV) | barrier (eV) | kind |
|---|---|---|---|
| CN1CNC(C2CC2)CO1 | -1.73 ± 0.03 | 2.26 ± 0.03 |  |
| CN1CNCC(C2CC2)O1 | -1.71 ± 0.03 | 2.39 ± 0.03 |  |
| CN(C)OCC(=N)C1CC1 | -1.44 ± 0.03 | 2.54 ± 0.09 |  |

Start: c1cc(C2CN2)ccn1

| product | reaction energy (eV) | barrier (eV) | kind |
|---|---|---|---|
| C=[NH+][CH-]c1ccncc1 | 0.65 ± 0.03 | 1.74 ± 0.03 | ring opening |
| N=CCc1ccncc1 | -0.66 ± 0.03 | 2.43 ± 0.09 |  |
| N/C=C/c1ccncc1 | -0.76 ± 0.03 | 2.53 ± 0.09 |  |
| C1=CC(=C2C[NH2+]2)C=C[N-]1 | 2.02 ± 0.03 | 2.80 ± 0.03 | [1,2] hydrogen shift |
| C/N=C/c1ccncc1 | -0.56 ± 0.03 | 2.90 ± 0.03 |  |
| c1cc(C2[CH-][NH2+]2)ccn1 | 2.24 ± 0.03 | 2.94 ± 0.03 | [1,2] hydrogen shift |
| C=NCc1ccncc1 | -0.28 ± 0.03 | 3.06 ± 0.03 |  |
| N=C/C=C1/C=CN=CC1 | 0.43 ± 0.03 | 3.24 ± 0.03 |  |

Start: CC1=C=C(CO)CCP1Br

| product | reaction energy (eV) | barrier (eV) | kind |
|---|---|---|---|
| C/C(C#CCO)=P\Br.C=C | 1.35 ± 0.03 | 1.89 ± 0.03 | retro-[4+2] cycloaddition |
| CC#CC(CO)C/C=P/Br | 0.22 ± 0.03 | 2.22 ± 0.03 |  |
| CC1C2=C(CCP1Br)CO2 | -0.64 ± 0.03 | 2.84 ± 0.03 |  |

Start: CS(=O)(=O)C1CN1

| product | reaction energy (eV) | barrier (eV) | kind |
|---|---|---|---|
| C=[NH+]C=S(C)(=O)[O-] | 0.62 ± 0.02 | 1.93 ± 0.02 | ring opening |
| CS(=O)(=O)CC=N | -0.72 ± 0.02 | 2.67 ± 0.09 |  |
| C=S(=O)(O)C1CN1 | 2.03 ± 0.02 | 2.77 ± 0.02 | [1,3] hydrogen shift |
| CS(=O)OCC=N | -0.06 ± 0.02 | 2.81 ± 0.02 |  |
| CS(=O)(O)=C1CN1 | 2.48 ± 0.02 | 2.89 ± 0.02 | [1,3] hydrogen shift |
| C/N=C/S(C)(=O)=O | -0.28 ± 0.02 | 2.97 ± 0.02 |  |
| C=C(N)S(C)(=O)=O | -0.67 ± 0.02 | 3.17 ± 0.09 |  |
| CS(=O)(O)=CC=N | 0.98 ± 0.02 | 3.39 ± 0.09 |  |

Start: N[C@@H]1C(=O)[C@@H](Br)OC1=S

| product | reaction energy (eV) | barrier (eV) | kind |
|---|---|---|---|
| N=C1C(=S)O[C@H](Br)[C@H]1O | 0.17 ± 0.03 | 1.76 ± 0.03 |  |
| NC(C(=O)C=O)C(=S)Br | 0.48 ± 0.03 | 1.79 ± 0.03 |  |
| NC(=C=S)C(=O)C(O)Br | 0.46 ± 0.03 | 2.90 ± 0.03 |  |
| NC(C=S)C(=O)C(=O)Br | 0.36 ± 0.03 | 3.29 ± 0.03 |  |

Start: C[C@@]1(F)C[C@@H](O)S1

| product | reaction energy (eV) | barrier (eV) | kind |
|---|---|---|---|
| CC(F)(S)CC=O | -0.08 ± 0.02 | 1.90 ± 0.02 |  |
| CC(C)(F)SC=O | -0.37 ± 0.02 | 3.71 ± 0.02 |  |

Start: C/C(N)=N\OC=N

| product | reaction energy (eV) | barrier (eV) | kind |
|---|---|---|---|
| C#N.C/C(N)=[NH+]\[O-] | 1.20 ± 0.02 | 1.49 ± 0.02 | loss of hydrogen cyanide |
| CC(=N)NOC=N | 0.37 ± 0.02 | 2.15 ± 0.02 | [1,3] hydrogen shift |
| C=C(N)N=O.C=N | 2.01 ± 0.02 | 3.59 ± 0.02 |  |
| C.N=C=NOC=N | 1.54 ± 0.02 | 4.58 ± 0.02 | loss of methane |